Computed reactions, easiest found (gas phase, no zero-point energy; relative to separate molecules; ±0.4 kcal/mol)

reaction, barrier, reaction energy (kcal/mol)
CSC1CO1.S>>C[S+](S)[CH-]CO,28.0,5.5
CSC1CO1.S>>CSC(S)CO,29.6,-33.5